Substituent effects on [R]CN=C=S with trimethylphosphine (addition), computed (electronic energies, gas phase; relative to separate molecules; closed-shell steps only; lowest routes found; ±0.8 kcal/mol)

R = methylthio: CP(C)C.CSCN=C=S → CSC/N=C(/S)CP(C)C

barrier, kcal/mol
CP(C)C.N#CCCN=C=S → CP(C)C/C(S)=N\CCC#N: 74.3
CP(C)C.O=C(O)CN=C=S → CP(C)C/C(S)=N\CC(=O)O: 74.3
CC#CCN=C=S.CP(C)C → CC#CC/N=C(/S)CP(C)C: 74.9
CN=C=S.CP(C)C → C/N=C(/S)CP(C)C: 75.4
CP(C)C.CSCN=C=S → CSC/N=C(/S)CP(C)C: 76.3
CN(C)CN=C=S.CP(C)C → CN(C)C/N=C(/S)CP(C)C: 79.6
CP(C)C.CP(C)CN=C=S → CP(C)C/N=C(/S)CP(C)C: 82.2